Loss of ketene, calculated (electronic energies, gas phase; products apart; closed-shell steps only; machine-learned potential)

(barrier, reaction energy; kJ/mol)
CC(=O)C(=C=S)CN | C=C=O.NCC#CS | 288 ± 2 | +206 ± 2
BCN(C)CC(=C)O | BCN(C)C.C=C=O | 393 ± 2 | +84 ± 2
C#COC1=CNC1 | C1=CNC=1.C=C=O | 354 ± 9 | +289 ± 9
C/C=C(\C)C(CC)C(C)=O | C/C=C(\C)CCC.C=C=O | 374 ± 2 | +122 ± 2
CC(=O)CC1=NC1 | C=C1CN1.C=C=O | 243 ± 2 | +141 ± 2
CCOC(O)(C=O)C(C)=O | C=C=O.CCO/C(O)=C\O | 256 ± 2 | +159 ± 2